Calculated relative energies of isomers, kcal/mol (gas phase, electronic energies; best shapes found; from a machine-learned potential, ±0.7 kcal/mol)

C[C@@H](F)C[C@H]1C(=O)S[C@H]1F < C[C@@]1(F)C[C@H]([C@H](F)S)C1=O < C[C@@]1(F)CC([C@H](F)S)=C1O
0.0, 17.5, 27.6